Calculated reactions and barriers (gas phase, electronic energies; reactants and products apart; closed-shell steps only)

reactant: [SiH3][CH:2]([NH2:1])/[CH:3]=C1/CCCO1
product: C1COC(=[CH2:3])C1.[SiH3][CH:2]=[NH:1]
bonds: broken N1-H4, C2-C3; formed C3-H4
barrier: 75 ± 2 kcal/mol
reaction energy: 23 ± 1 kcal/mol

reactant: NC([SiH3])/C=[C:1]1/[CH2:2]CC[O:3]1
product: NC([SiH3])C=[C:1]=[CH:2]CC[OH:3]
bonds: broken C1-O3, C2-H4; formed O3-H4
barrier: 92 ± 1 kcal/mol
reaction energy: 27 ± 1 kcal/mol

reactant: C=C1CC(=[CH2:4])[C:3]1(Cl)[N:2]=[CH2:1]
product: C=C1CC([CH3:4])=[C:3]1Cl.[CH:1]#[N:2]
bonds: broken C1-H5, N2-C3; formed C4-H5
barrier: 45 ± 1 kcal/mol
reaction energy: -3 ± 1 kcal/mol

reactant: C=N[C:1]1([Cl:2])C(=C)C[C:3]1=[CH2:4]
product: C=N[C@@:1]12C(=C)C[C@:3]1([Cl:2])[CH2:4]2
bonds: broken C1-Cl2; formed C1-C4, Cl2-C3
barrier: 46 ± 2 kcal/mol
reaction energy: 6 ± 1 kcal/mol

reactant: C=C1C[C:3](=[CH2:4])[C:2]1(Cl)N=[CH2:1]
product: C=C(C[C:3]#[CH:4])/[C:2](Cl)=N/[CH3:1]
bonds: broken C2-C3, C4-H5; formed C1-H5
barrier: 54 ± 1 kcal/mol
reaction energy: -3 ± 1 kcal/mol

reactant: C=C1C(Cl)([N:2]=[CH2:1])C(=[CH2:3])[CH2:4]1
product: C=C1C2(Cl)C(=[CH:4]1)[CH2:3][CH2:1][NH:2]2
bonds: broken C4-H5; formed C1-C3, N2-H5
barrier: 59 ± 1 kcal/mol
reaction energy: -5 ± 1 kcal/mol

reactant: C=NC1(Cl)C(=C)[CH2:1][C:2]1=[CH2:3]
product: C=N[C@@]1(Cl)C(=C)[C@H:1]2[C@@H:2]1[CH2:3]2
bonds: broken C1-H4; formed C1-C3, C2-H4
barrier: 66 ± 1 kcal/mol
reaction energy: 4 ± 1 kcal/mol

reactant: C=NC1(Cl)[C:1](=[CH2:2])C[C:3]1=[CH2:4]
product: C=N[C@]1(Cl)[C@@:1]23C[C@@:3]12[CH2:4][CH2:2]3
bonds: formed C1-C3, C2-C4
barrier: 81 ± 2 kcal/mol
reaction energy: 29 ± 1 kcal/mol

reactant: CO[C@@H:1]1CC(Br)=C[C@H:2](N)[S:3]1
product: CO[C:1](C/C(Br)=C\[CH2:2]N)=[S:3]
bonds: broken C1-H4, C2-S3; formed C2-H4
barrier: 56 ± 1 kcal/mol
reaction energy: 6 ± 1 kcal/mol

reactant: CO[C@H]1CC(Br)=C[C@@H:1]([NH2:2])[S:3]1
product: COC(C/C(Br)=C\[CH:1]=[NH:2])[SH:3]
bonds: broken C1-S3, N2-H4; formed S3-H4
barrier: 62 ± 1 kcal/mol
reaction energy: 15 ± 1 kcal/mol

reactant: COCC(Br)[SH:1].C[C:2]12O[PH:3]1=[C:4]2C
product: COC[C@@H](Br)[S:1][C@@:4]1(C)[C@H:2](C)O[PH:3]1
bonds: broken S1-H5, C2-P3; formed S1-C4, H5-C2
barrier: 51 ± 2 kcal/mol
reaction energy: -21 ± 1 kcal/mol

reactant: NC(/C=C(/CC[SiH3])[CH3:2])=[CH2:1]
product: N/C(=C/C(CC[SiH3])=[CH2:2])[CH3:1]
bonds: broken C2-H3; formed C1-H3
barrier: 37 ± 1 kcal/mol
reaction energy: 0 ± 1 kcal/mol

reactant: C/C(=C\C(=[CH2:1])[NH2:2])CC[SiH3]
product: C/C(=C\C([CH3:1])=[NH:2])CC[SiH3]
bonds: broken N2-H3; formed C1-H3
barrier: 61 ± 1 kcal/mol
reaction energy: -4 ± 1 kcal/mol

reactant: N[C:2](=[CH2:1])/[CH:3]=C(/CC[SiH3])[CH3:4]
product: N[C@H:2]1[CH2:1][C@@H:3]1C(CC[SiH3])=[CH2:4]
bonds: broken C4-H5; formed C1-C3, C2-H5
barrier: 76 ± 2 kcal/mol
reaction energy: 13 ± 1 kcal/mol

reactant: C/[C:4](CC[SiH3])=[CH:3]\C(=[CH2:1])[NH2:2]
product: C[C@@H:4](CC[SiH3])[C@@H:3]1C(=[NH:2])[CH2:1]1
bonds: broken N2-H5; formed C1-C3, C4-H5
barrier: 82 ± 1 kcal/mol
reaction energy: 20 ± 1 kcal/mol

reactant: C=CN(CF)[C:1]#C[NH:2][OH:3]
product: C=CN(CF)[C:1](=C=[NH:2])[OH:3]
bonds: broken N2-O3; formed C1-O3
barrier: 38 ± 1 kcal/mol
reaction energy: -47 ± 1 kcal/mol

reactant: C=CN(C#[C:1]N[OH:2])CF
product: C=C[N+](=C=[CH:1]N[O-:2])CF
bonds: broken O2-H3; formed C1-H3
barrier: 57 ± 1 kcal/mol
reaction energy: 2 ± 1 kcal/mol

reactant: ON[C:4]#C[N:3](CF)[CH:2]=[CH2:1]
product: ON[CH:4]=C=[N:3]CF.[CH:1]#[CH:2]
bonds: broken C1-H5, C2-N3; formed C4-H5
barrier: 65 ± 1 kcal/mol
reaction energy: 26 ± 1 kcal/mol